Lowest calculated barriers found (electronic energies, gas phase; products apart; ±3 kJ/mol)

product, barrier, reaction energy (kJ/mol)

Start: O/C=N/C1(F)CCCC=C1F
O=CNC1(F)CCCC=C1F	154	-37

Start: CC1=CC(F)CN=C1C
CC1=C(C)N=CC(F)C1	186	12
Cc1cccnc1C.F	190	-77
C=N/C(C)=C(C)\C=C\F	198	111
CC1=C(C)NCC(F)=C1	220	22
C=C1NCC(F)C=C1C	276	15
CC1=C(C)N2CC2(F)C1	304	72
C[C@@H]1[C@H]2[C@H](F)C=N[C@]21C	323	55